Isomers by computed energy, kJ/mol (gas phase, no zero-point energy; best shapes found; ±3 kJ/mol)

| isomer | energy |
|---|---|
| FC(F)(F)Oc1ccnc(Br)n1 | 0 |
| O=c1ccnc(Br)n1C(F)(F)F | 45 |
| FC(F)(F)OC1=C=CN=C(Br)N1 | 260 |

| isomer | energy |
|---|---|
| C/C=C\C=C1\CCC=C(Cl)N1 | 0 |
| C=C[C@H]1C=C2CCC[C@]1(Cl)N2 | 113 |
| C=C[C@H]1[C@H]2[C@H]3CCC[C@]1(Cl)N23 | 122 |
| C=C[C@H]1CC2=N[C@@]1(Cl)CCC2 | 136 |
| C=C[C@@]12C[C@@]13CCC[C@]2(Cl)N3 | 169 |
| C=C[C@H]1C=C2[CH-]CC[C@]1(Cl)[NH2+]2 | 409 |

| isomer | energy |
|---|---|
| NO[C@]1(O)C=CC=C[C@@H]1F | 0 |
| NOC1=C(F)CC=CC1O | 24 |
| NO[C@H]1OC=CC=C[C@@H]1F | 37 |
| NO[C@]12O[C@H]1C=CC[C@@H]2F | 49 |
| NO[C@]1(O)C=C=CC[C@@H]1F | 167 |

| isomer | energy |
|---|---|
| OCC[C@H]1SOC[C@@H]1CP | 0 |
| PCC1(COS)CCCO1 | 21 |
| OCC/C=C(\CP)COS | 75 |
| OCCC/C(=C/P)COS | 78 |
| PC[C@H](COS)[C@@H]1CCO1 | 114 |

| isomer | energy |
|---|---|
| C/C=C(F)\C(N)=N\O | 0 |
| C/C=C(/F)C(=N)NO | 45 |
| C=C/C(F)=C(/N)NO | 72 |
| C=C/C(F)=C(\[NH3+])[N-]O | 255 |

| isomer | energy |
|---|---|
| NC/N=C1\SC1=O | 0 |
| NSC1=NCC1=O | 13 |
| C=NC(=C=O)SN | 17 |
| C=N/C(=C\[O-])[S+]=N | 71 |